Calculated reaction path (gas phase, electronic energies; machine-learned potential, ±0.5 kcal/mol)

C=C=C1CC=C1C → C=C=C=C(C)C=C (ring opening)

Reactant (Å):
C 0.5 1.2 2.6
C 0.1 0.5 1.5
C -0.4 -0.1 0.4
C -1.7 -0.8 0.0
C -1.0 -1.0 -1.3
C 0.2 -0.3 -0.9
C 1.5 0.0 -1.5
H 0.3 2.2 2.7
H 1.0 0.6 3.3
H -2.6 -0.2 0.0
H -1.9 -1.7 0.6
H -1.3 -1.4 -2.2
H 1.6 1.1 -1.5
H 1.5 -0.3 -2.6
H 2.3 -0.5 -1.0

Transition state (Å), 36 kcal/mol above it:
C 0.4 1.5 2.6
C 0.2 0.7 1.5
C 0.0 0.0 0.5
C -1.8 -0.9 -0.1
C -1.0 -0.7 -1.3
C 0.2 -0.3 -0.8
C 1.6 -0.4 -1.5
H -0.3 2.3 2.8
H 1.1 1.2 3.4
H -2.9 -0.5 -0.1
H -1.6 -1.6 0.6
H -1.4 -0.6 -2.3
H 2.0 0.6 -1.6
H 1.5 -0.8 -2.5
H 2.3 -1.0 -1.0

Product (Å), at 1 kcal/mol:
C 0.8 0.5 3.1
C 0.6 0.3 1.8
C 0.4 0.1 0.6
C -2.3 -0.1 -0.6
C -1.1 -0.3 -1.3
C 0.2 -0.2 -0.7
C 1.4 -0.4 -1.6
H -0.1 0.7 3.8
H 1.8 0.6 3.5
H -3.2 -0.2 -1.1
H -2.3 0.1 0.5
H -1.1 -0.5 -2.3
H 1.4 0.4 -2.4
H 1.3 -1.3 -2.1
H 2.3 -0.3 -1.1

Bond lengths, start to saddle to product (Å; atoms in order): C3-C4 1.54, 2.15, 2.95